Easiest reactions found, calculated (gas phase, no zero-point energy; reactants and products apart; closed-shell steps only)

C=CCP(C)O.NOC(O)C=O

| product | barrier (kcal/mol) | reaction energy (kcal/mol) | kind |
|---|---|---|---|
| C=CC[C@H](OP(C)O)[C@H](O)ON | 33 ± 1 | -32 ± 1 |  |
| CC(CP(C)O)O/C=C(/O)ON | 41 ± 1 | -7 ± 1 | addition |
| C[C@H](CP(C)O)NO[C@H](O)C=O | 55 ± 1 | -21 ± 1 | addition |

C=C(C(C)Br)C(CC)CC

| product | barrier (kcal/mol) | reaction energy (kcal/mol) | kind |
|---|---|---|---|
| Br.C=CC(=C)C(CC)CC | 47 ± 1 | +21 ± 1 | loss of hydrogen bromide |
| CC[C@H]1CC[C@@]1(C)[C@H](C)Br | 72 ± 2 | +1 ± 1 |  |
| C/C=C\CC.C=CC(C)Br | 78 ± 1 | +25 ± 1 |  |

C=C(OCC)C(C)(Br)CCC

| product | barrier (kcal/mol) | reaction energy (kcal/mol) | kind |
|---|---|---|---|
| Br.C=C(OCC)/C(C)=C/CC | 46 ± 1 | +18 ± 1 | loss of hydrogen bromide |
| C=C.CCCC(C)(Br)C(C)=O | 47 ± 1 | +7 ± 1 | loss of ethylene |
| C=C(CCC)C(C)(Br)OCC | 82 ± 1 | +2 ± 1 |  |
| C#CC(C)(Br)CCC.CCO | 85 ± 1 | +36 ± 1 | loss of ethanol |

C=C(C#N)CS.NCN1C(N=[NH2+])=NN1S[O-]

| product | barrier (kcal/mol) | reaction energy (kcal/mol) | kind |
|---|---|---|---|
| C=C(CS)C(=N)/[NH+]=N/C1=NN(S[O-])N1CN | 58 ± 2 | -11 ± 2 | addition |

COCC1CCC1=[OH+]

| product | barrier (kcal/mol) | reaction energy (kcal/mol) | kind |
|---|---|---|---|
| C[OH+]CC1CCC1=O | 1 ± 1 | 0 ± 1 | [1,5] hydrogen shift |
| C[OH+]CC1CC=C1O | 26 ± 1 | +16 ± 1 | [1,5] hydrogen shift |
| C=[O+]C[C@H]1CC[C@@H]1O | 32 ± 1 | +18 ± 1 | [1,5] hydrogen shift |
| COCC1(C=[OH+])CC1 | 39 ± 1 | +1 ± 1 |  |
| C=[O+]C[C@H]1CC[C@H]1O | 49 ± 1 | +17 ± 1 | [1,5] hydrogen shift |
| CCC1COCC1=[OH+] | 55 ± 1 | -7 ± 1 |  |

[BH3-]O[N+](=O)/C=C\C=C

| product | barrier (kcal/mol) | reaction energy (kcal/mol) | kind |
|---|---|---|---|
| BO/[N+]([O-])=C\CC=C | 22 ± 1 | -34 ± 1 | [1,5] hydrogen shift |

CON(C)C(=O)CN(C)O

| product | barrier (kcal/mol) | reaction energy (kcal/mol) | kind |
|---|---|---|---|
| C/N=C(/O)CN(C)O.C=O | 52 ± 1 | -9 ± 1 | loss of formaldehyde |
| C/N=C(\O)CN(C)O.C=O | 57 ± 1 | -10 ± 1 | loss of formaldehyde |
| C/N=C/C(=O)N(C)OC.O | 62 ± 1 | -20 ± 1 | loss of water |
| C=NCC(=O)N(C)OC.O | 64 ± 1 | -18 ± 1 | loss of water |
| C=NC(=O)CN(C)O.CO | 66 ± 1 | -9 ± 1 | loss of methanol |
| C/N=C\C(=O)N(C)OC.O | 66 ± 1 | -17 ± 1 | loss of water |

C=C(C=S)C(C)(O)O

| product | barrier (kcal/mol) | reaction energy (kcal/mol) | kind |
|---|---|---|---|
| CC(O)(O)C1=CSC1 | 31 ± 1 | +2 ± 1 | ring closure (ring of 4) |
| C=C=CS.CC(=O)O | 43 ± 1 | +14 ± 1 | loss of acetic acid |
| C=C(C=S)C(C)=O.O | 45 ± 1 | +7 ± 1 | loss of water |
| C=C(O)O.C=C=CS | 61 ± 1 | +41 ± 1 |  |
| C[C@]1(O)O[C@]1(C)C=S | 70 ± 1 | +11 ± 1 |  |
| C=C(O)C(=C)C=S.O | 72 ± 1 | +19 ± 1 | loss of water |
| C[C@@]1(C=S)O[C@]1(C)O | 75 ± 1 | +10 ± 1 |  |

C=CC[C@]1(N)CC[C@@H](C)O1

| product | barrier (kcal/mol) | reaction energy (kcal/mol) | kind |
|---|---|---|---|
| C=CCC(=N)CCC(C)O | 54 ± 1 | +8 ± 1 |  |
| C=CC.CC1CCC(=N)O1 | 83 ± 2 | +10 ± 1 | loss of propene |
| C=CCC(=N)OC(C)CC | 95 ± 1 | +4 ± 1 |  |

C=C=C1[C@H](O)C[C@@H](C)[C@@H]1C

| product | barrier (kcal/mol) | reaction energy (kcal/mol) | kind |
|---|---|---|---|
| CC#C[C@@H](C)[C@H](C)CC=O | 42 ± 1 | +8 ± 1 |  |
| C=CCC(O)/C(C=C)=C\C | 64 ± 1 | +8 ± 1 |  |
| C=C[C@@]12O[C@@H]1C[C@@H](C)[C@@H]2C | 65 ± 1 | -4 ± 1 |  |
| C=C=C(C=O)C(C)C(C)C | 90 ± 1 | +5 ± 1 |  |

C=C1CC1CC.CC(O)N1BC1

| product | barrier (kcal/mol) | reaction energy (kcal/mol) | kind |
|---|---|---|---|
| CC[C@H]1C[C@]12CBN([C@@H](C)O)C2 | 8 ± 1 | -79 ± 1 |  |

CC[C@H]1N([SiH3])[C@@]1(C)CC

| product | barrier (kcal/mol) | reaction energy (kcal/mol) | kind |
|---|---|---|---|
| C/C=C(\C)C(CC)N[SiH3] | 64 ± 1 | -8 ± 1 |  |
| C=C(CC)C(CC)N[SiH3] | 65 ± 1 | -7 ± 1 |  |
| CCCC(C)(CC)N=[SiH2] | 68 ± 2 | +10 ± 1 |  |
| CC[C@@H](N=[SiH2])[C@H](C)CC | 72 ± 1 | +12 ± 1 |  |
| C/C=C\C(C)(CC)N[SiH3] | 74 ± 1 | -6 ± 1 |  |